Isomers by computed energy, kcal/mol (gas phase, no zero-point energy; best shapes found)

O/C(=C\c1ccc(Cl)cc1)CC(F)F < O=C(/C=C1/C=CC(Cl)=CC1)CC(F)F < O=C(CC(F)F)[C@H]1C2=CC=C(Cl)C[C@H]21
0, 20 ± 1, 56 ± 1

C=CC1CC=C(C)OC1 < C=CC1CO/C(=C/C)C1 < C=CC(CO)CC#CC < CC#CC[C@H]1CO[C@@H]1C < CC1=C=C[C@H](CO)[C@@H]1C
0, 5 ± 1, 29 ± 1, 34 ± 1, 60 ± 2

C=C(C#N)/N=C(/C)NC < C/N=C(C)/N=C(\C)C#N < C/N=C1\CN1C(C)=C=N
0, 5 ± 1, 60 ± 1

C=C1N=C(C)CO1 < C=C=N/C(C)=C\O < C=C=N/C(C)=C/O < C#C/N=C(/C)CO ≈ C=C=NC1(C)CO1 < C#CNC(=C)CO < C#CNC1(C)CO1
0, 22 ± 1, 26 ± 1, 39 ± 1, 39 ± 1, 42 ± 1, 53 ± 1